Loss of isocyanic acid, calculated reaction energy (gas phase, electronic energies; products apart; closed-shell steps only; machine-learned potential, ±0.6 kcal/mol)

(reaction energy; kcal/mol)
- CC(P)OC#N → CC=P.N=C=O: -9.6
- CC(P)OC#N → C=CP.N=C=O: -6.8
- C=C(C)C(=S)C(=N)O → CC(C)=C=S.N=C=O: 6.3
- CNC(OC)OC(N)=O → CNC(O)OC.N=C=O: 20.7
- C=C(C)C(=S)C(=N)O → C=C(C)C=S.N=C=O: 1.7